Easiest reactions found, calculated (gas phase, no zero-point energy; products apart; closed-shell steps only; from a machine-learned potential)

CN(O)C1=CNO1
  CN(O)C(=O)C=N   energy change -75.6 ± 0.5 kcal/mol, activation energy 13.6 ± 0.5 kcal/mol


C[C@H]1N=C2NC[C@@]2(Cl)SN1
  C/C=N/SC1(Cl)CNC1=N   energy change 6.6 ± 0.7 kcal/mol, activation energy 55.6 ± 0.7 kcal/mol
  C=C(Cl)SNC(C)N=C=N   energy change 4.5 ± 0.7 kcal/mol, activation energy 56.9 ± 0.7 kcal/mol
  CC1NSC2=C(NC2)N1Cl   energy change 39.2 ± 0.7 kcal/mol, activation energy 63.6 ± 2.1 kcal/mol
  C[C@@H]1NS[C@]2(Cl)CN=C2N1   energy change 1.4 ± 0.7 kcal/mol, activation energy 64.8 ± 0.7 kcal/mol
  C=CNSC1(Cl)CNC1=N   energy change 11.2 ± 0.7 kcal/mol, activation energy 71.1 ± 0.7 kcal/mol


FC(=S)OC1C[SiH2]1
  C=C[SiH2]SC(=O)F   energy change -52.5 ± 0.5 kcal/mol, activation energy 15.7 ± 0.5 kcal/mol
  C1=C[SiH2]1.O=C(F)S   energy change 8.2 ± 0.5 kcal/mol, activation energy 35.8 ± 0.5 kcal/mol
  F[C@H]1O[C@@H]2C[Si@@H]2S1   energy change -17.3 ± 0.5 kcal/mol, activation energy 57.9 ± 0.5 kcal/mol
  F[C@]12C[C@H](O1)[SiH2]S2   energy change -27.8 ± 0.5 kcal/mol, activation energy 63.4 ± 0.5 kcal/mol